Easiest reactions found, calculated (electronic energies, gas phase; relative to separate molecules; products apart, ions in contact; closed-shell steps only)

reaction, reaction energy, barrier (kJ/mol)
C=CC1=C(CC)C(=O)CN=N1 >> C=CC1=N[N+](=C)C([O-])=C1CC  -6 ± 3  142 ± 3
C=CC1=C(CC)C(=O)CN=N1 >> C=CC1=NN=CC(=O)C1CC  -6 ± 3  179 ± 3
C=CC1=C(CC)C(=O)CN=N1 >> C=Cc1n[nH+]cc([O-])c1CC  -70 ± 3  186 ± 3
C=CC1=C(CC)C(=O)CN=N1 >> C=C1C(=O)CN=N/C1=C/CC  +20 ± 3  297 ± 3
C=CC1=C(CC)C(=O)CN=N1 >> CCC12C(=O)CN3CC=C1N32  +173 ± 3  375 ± 3
C/C(N)=C\C=O.N=CC1(O)CO1 >> CC(=N)[C@H](C=O)[C@H](N)[C@]1(O)CO1  -61 ± 4  84 ± 4
C/C(N)=C\C=O.N=CC1(O)CO1 >> CC(=[NH2+])[C@H](C=O)C[C@@]([O-])(O)C=N  +20 ± 4  189 ± 4
CS/C([O-])=C\Cl >> [CH2-]SC(=O)CCl  +97 ± 2  148 ± 2
CS/C([O-])=C\Cl >> CSC=C=O.[Cl-]  -55 ± 2  201 ± 2
CS/C([O-])=C\Cl >> CS/C(O)=[C-]\Cl  +161 ± 2  254 ± 2
CS/C([O-])=C\Cl >> CO/C([S-])=C/Cl  +28 ± 2  254 ± 2
CS/C([O-])=C\Cl >> CC(Cl)C(=O)[S-]  -126 ± 2  274 ± 9
CS/C([O-])=C\Cl >> CSO/[C-]=C/Cl  +275 ± 2  339 ± 2
F/C=C1\NS1.N#CNC=O >> N=C(NC=O)C(F)C1=NS1  -123 ± 3  101 ± 3
F/C=C1\NS1.N#CNC=O >> O=CNC1=NC(F)[C-]2N[S+]12  +43 ± 3  123 ± 3
F/C=C1\NS1.N#CNC=O >> N=C(CF)SN=C=NC=O  -148 ± 3  142 ± 3
COCC1C=C[NH+]=C1c1ccco1 >> COCC1C=CN=C1C1=[O+]C=CC1  +145 ± 4  252 ± 4
C#CC(S)C=N.OOCP >> C#C[C@H](S)[C@H](N)PCOO  -92 ± 3  154 ± 3
C#CC(S)C=N.OOCP >> C=C(PCOO)C(S)C=N  -165 ± 3  200 ± 9
C#CC(S)C=N.OOCP >> C=C(OOCP)C(S)C=N  -150 ± 3  205 ± 3
C#CC(S)C=N.OOCP >> N=CC(S)/C=C/PCOO  -177 ± 3  219 ± 3
CC(O)ONO.CN[SiH2]C#N >> CN[Si@H](C#N)ONO[C@H](C)O.[H][H]  -90 ± 3  138 ± 3
C/N=C1/CNO1.SN1C=C1 >> C=N[C@]1([C@H]2CN2S)CNO1  -236 ± 3  84 ± 3
C=CC(C)(C)C(Br)C#CS >> CC(C)=CCC(S)=C=CBr  -17 ± 3  152 ± 3
C=CC(C)(C)C(Br)C#CS >> C=CC(C)(C)C=C=C(S)Br  +1 ± 3  183 ± 9
C=CC(C)(C)C(Br)C#CS >> C=CC(C)(C)C(Br)C=C=S  -58 ± 3  187 ± 3
C=CC(C)(C)C(Br)C#CS >> C=CC(=C)C.SC=C=CBr  +90 ± 3  243 ± 3
COC(C)(NO)ON >> C/C(=[NH+]\O)O[NH-].CO  +209 ± 2  211 ± 2
COC(C)(NO)ON >> CO/C(C)=N\O.NO  +44 ± 2  244 ± 2
COC(C)(NO)ON >> CO/C(C)=[NH+]\O.N[O-]  +238 ± 9  262 ± 9
COC(C)(NO)ON >> C=C(OC)ON.NO  +119 ± 2  323 ± 2
COc1c(N)sc(C)c1N >> COC(=C=[NH2+])/C(N)=C(/C)[S-]  +233 ± 3  293 ± 3
COc1c(N)sc(C)c1N >> C=C=C(N)/C(OC)=C(/N)S  +189 ± 3  333 ± 3
COc1c(N)sc(C)c1N >> COc1c([NH-])[sH+]c(C)c1N  +239 ± 3  355 ± 3
COc1c(N)sc(C)c1N >> COC1C(=[NH2+])SC(C)=C1[NH-]  +187 ± 9  387 ± 3
CCC1(O)OCC=CN1S >> C=C/C=N/S.CCC(=O)O  +3 ± 3  138 ± 3
CCC1(O)OCC=CN1S >> CCC(=O)OC/C=C\NS  -32 ± 3  159 ± 3
CCC1(O)OCC=CN1S >> CCC(=O)N(S)/C=C\CO  -6 ± 3  188 ± 3
CCC1(O)OCC=CN1S >> CCC1(O)OCCC=[N+]1[S-]  -11 ± 3  247 ± 3
CCC1(O)OCC=CN1S >> CC.O=C1OCC=CN1S  +23 ± 3  345 ± 3